Lowest calculated barriers found (gas phase, electronic energies; relative to separate molecules; products apart, ions in contact; closed-shell steps only)

Reactions of C=COC.O=S=O
  C=COS(=O)OC   Ea = 56.3 ± 0.5 kcal/mol, ΔE +3.4 ± 0.5 kcal/mol
  CO/C=C\S(=O)O   Ea = 57.9 ± 0.5 kcal/mol, ΔE +9.9 ± 0.5 kcal/mol
  COS(=O)CC=O   Ea = 62.0 ± 0.6 kcal/mol, ΔE +1.0 ± 0.5 kcal/mol
  C=COCS(=O)O   Ea = 74.6 ± 0.5 kcal/mol, ΔE +9.7 ± 0.5 kcal/mol

Reactions of C=C(Cl)/C=C/O.CC(S)P(C)C
  C[C@@H](S[C@](C)(Cl)/C=C/O)P(C)C   Ea = 37.4 ± 2.2 kcal/mol, ΔE -19.9 ± 0.8 kcal/mol
  C/C(Cl)=C\[C@@H](O)CP(C)[C@H](C)S   Ea = 51.5 ± 2.2 kcal/mol, ΔE -17.3 ± 0.8 kcal/mol
  C/C(Cl)=C\[C@@H](O)C[C@@H](S)P(C)C   Ea = 53.5 ± 0.8 kcal/mol, ΔE -19.3 ± 0.8 kcal/mol
  C[C@@H](SC[C@H](Cl)/C=C/O)P(C)C   Ea = 68.6 ± 0.9 kcal/mol, ΔE -17.4 ± 0.8 kcal/mol

Reactions of CNO/C(Br)=C\O
  CN.O=CC(=O)Br   Ea = 13.9 ± 0.6 kcal/mol, ΔE -35.6 ± 0.5 kcal/mol

Reactions of CN[C@@H](C)O[C@H](O)S
  CNC(C)OC=O.S   Ea = 31.7 ± 0.6 kcal/mol, ΔE -5.1 ± 0.6 kcal/mol
  CNC(C)O.OC=S   Ea = 38.5 ± 0.6 kcal/mol, ΔE +7.0 ± 0.6 kcal/mol
  C/C=N/C.OC(O)S   Ea = 41.1 ± 0.6 kcal/mol, ΔE +12.9 ± 0.6 kcal/mol
  CNC(C)OC=S.O   Ea = 41.8 ± 0.6 kcal/mol, ΔE +7.2 ± 0.6 kcal/mol

Reactions of C=c1nnc(=C=O)o1.CS/C=C(/C)O
  C=C(O)/C=[S+]/C.C=c1nn/c(=C/[O-])o1   Ea = 31.3 ± 2.3 kcal/mol, ΔE +9.1 ± 2.3 kcal/mol
  C=C(O)/C=[S+]/C.C=c1nn/c(=C\[O-])o1   Ea = 36.2 ± 2.2 kcal/mol, ΔE +9.2 ± 1.0 kcal/mol

Reactions of NC1CCCCS1
  N=CCCCCS   Ea = 55.5 ± 0.5 kcal/mol, ΔE +17.9 ± 0.5 kcal/mol
  N/C=C/CCCS   Ea = 58.8 ± 0.5 kcal/mol, ΔE +19.4 ± 0.5 kcal/mol
  C1=CSCCC1.N   Ea = 78.8 ± 0.5 kcal/mol, ΔE +15.3 ± 0.5 kcal/mol
  C=CCCC(N)S   Ea = 79.7 ± 2.1 kcal/mol, ΔE +21.6 ± 0.5 kcal/mol
  N=C1CCCCS1.[H][H]   Ea = 99.4 ± 2.1 kcal/mol, ΔE +27.5 ± 0.5 kcal/mol
  CCCCSC=N   Ea = 104.3 ± 0.5 kcal/mol, ΔE +14.6 ± 0.5 kcal/mol

Reactions of C=CC(=C)C(=C)P
  C=CC1=C(P)CC1   Ea = 38.8 ± 0.5 kcal/mol, ΔE +3.2 ± 0.5 kcal/mol
  C=C(P)C1=CCC1   Ea = 41.6 ± 0.5 kcal/mol, ΔE +4.8 ± 0.5 kcal/mol
  C=CC1(C)PC1=C   Ea = 49.2 ± 2.1 kcal/mol, ΔE +5.5 ± 0.5 kcal/mol
  C=C1CCPC1=C   Ea = 52.1 ± 2.1 kcal/mol, ΔE -20.8 ± 0.5 kcal/mol
  C=C1PC(C)C1=C   Ea = 74.5 ± 0.5 kcal/mol, ΔE -4.4 ± 0.5 kcal/mol

Reactions of CCN(C#N)CCN
  C=C.N=C=NCCN   Ea = 57.9 ± 0.6 kcal/mol, ΔE +26.5 ± 0.6 kcal/mol
  C=CN.CCN=C=N   Ea = 58.3 ± 0.6 kcal/mol, ΔE +19.7 ± 0.6 kcal/mol
  CCN1CCNC1=N   Ea = 60.0 ± 0.6 kcal/mol, ΔE -16.7 ± 0.6 kcal/mol
  C=CN(C#N)CC.N   Ea = 69.2 ± 0.6 kcal/mol, ΔE +12.6 ± 0.6 kcal/mol
  CCNCCNC#N   Ea = 73.2 ± 0.6 kcal/mol, ΔE +0.3 ± 0.6 kcal/mol
  C=CN.CCNC#N   Ea = 78.6 ± 0.6 kcal/mol, ΔE +15.8 ± 0.6 kcal/mol
  CCN1C(=N)C1CN   Ea = 108.3 ± 0.6 kcal/mol, ΔE +27.3 ± 0.6 kcal/mol
  CC1C(=N)N1CCN   Ea = 110.4 ± 0.6 kcal/mol, ΔE +27.0 ± 0.6 kcal/mol

Reactions of CC(C)=CC(O)NO
  CC(C)=CC=O.NO   Ea = 45.0 ± 0.6 kcal/mol, ΔE +11.2 ± 0.6 kcal/mol
  CC(C)=C/C=N/O.O   Ea = 57.1 ± 0.6 kcal/mol, ΔE -1.7 ± 0.6 kcal/mol
  CC(C)=CC(=N)O.O   Ea = 63.8 ± 0.6 kcal/mol, ΔE -39.3 ± 0.6 kcal/mol
  CC(C)[C@@H]1[C@@H](O)N1O   Ea = 69.0 ± 0.6 kcal/mol, ΔE +11.2 ± 0.6 kcal/mol

Reactions of CC=C=CC1N=CCO1
  C/C=C1\C=CN=CCO1   Ea = 54.4 ± 0.6 kcal/mol, ΔE -12.0 ± 0.7 kcal/mol
  CC=C=C/C=N/CC=O   Ea = 54.9 ± 0.7 kcal/mol, ΔE +1.1 ± 0.6 kcal/mol
  C=C=CC.c1cocn1   Ea = 56.4 ± 0.7 kcal/mol, ΔE +3.4 ± 0.7 kcal/mol
  C=CC1=C[C@@H]2N[C@H]1CO2   Ea = 64.4 ± 0.7 kcal/mol, ΔE -12.2 ± 0.7 kcal/mol

Reactions of C/C(C=S)=C(/Cl)CN
  CC1=CSC1(Cl)CN   Ea = 39.6 ± 2.1 kcal/mol, ΔE +2.7 ± 0.6 kcal/mol
  C/C(C=S)=C\C=N.Cl   Ea = 54.6 ± 0.6 kcal/mol, ΔE +13.0 ± 0.6 kcal/mol
  C=C(Cl)C(=C)C=S.N   Ea = 69.8 ± 2.1 kcal/mol, ΔE +18.7 ± 0.6 kcal/mol
  CC(=C=CN)C=S.Cl   Ea = 71.5 ± 0.6 kcal/mol, ΔE +26.2 ± 0.6 kcal/mol
  C=C(Cl)C(C)=C=S.N   Ea = 75.7 ± 0.6 kcal/mol, ΔE +16.8 ± 0.6 kcal/mol
  C=C(Cl)/C(C)=C/SN   Ea = 84.0 ± 0.6 kcal/mol, ΔE +4.9 ± 0.6 kcal/mol

Reactions of COC(C)(O)OC=N
  COC(C)=O.NC=O   Ea = 9.0 ± 0.6 kcal/mol, ΔE -13.4 ± 0.6 kcal/mol